Reactions found by calculation (gas phase, no zero-point energy; products apart; closed-shell steps only; from a machine-learned potential)

O=N/C(=C/C=[NH:1])[NH2:2] → O=NC(/C=C\[NH2:1])=[NH:2] ([1,5] hydrogen shift): broken N2–H3; formed N1–H3; barrier 0.49 ± 0.02 eV   energy change 0.10 ± 0.02 eV

N=C/[CH:1]=C(\N)N=[O:2] → N=C[CH:1]1C(N)=N[O:2]1 (ring closure (ring of 4)): formed C1–O2; barrier 1.86 ± 0.09 eV   energy change 0.36 ± 0.02 eV

N=C/[CH:1]=C(/N=[O:3])[NH2:2] → N=C[CH:1]1/C(=N/[OH:3])[NH:2]1 (rearrangement): broken N2–H4; formed C1–N2, O3–H4; barrier 2.36 ± 0.09 eV   energy change 1.12 ± 0.02 eV

N/C(N=O)=[CH:2]\C=[NH:1] → NC(N=O)=[C:2]=C[NH2:1] ([1,3] hydrogen shift): broken C2–H3; formed N1–H3; barrier 3.24 ± 0.02 eV   energy change 1.14 ± 0.02 eV

N=[CH:1]/C=C(\N)N=[O:2] → N=[C:1]=C/C(N)=N/[OH:2] ([1,5] hydrogen shift): broken C1–H3; formed O2–H3; barrier 3.70 ± 0.02 eV   energy change -0.20 ± 0.02 eV

CN[C@H]1CO[C@@H:1]([OH:2])[O:3][C@H]1[SiH3] → CN[C@@H](CO[CH:1]=[O:2])[C@H]([SiH3])[OH:3] (rearrangement): broken C1–O3, O2–H4; formed O3–H4; barrier 1.79 ± 0.03 eV   energy change -0.10 ± 0.03 eV

CN[C@H]1C[O:1][C@@H:2]([OH:3])O[C@H]1[SiH3] → CN[C@@H](C[OH:1])[C@H]([SiH3])O[CH:2]=[O:3] (rearrangement): broken O1–C2, O3–H4; formed O1–H4; barrier 2.02 ± 0.03 eV   energy change -0.07 ± 0.03 eV

C[NH:1][C@H:2]1CO[C@@H](O)O[C@H:3]1[SiH3] → C/[N:1]=[CH:2]/COC(O)O[CH2:3][SiH3] (rearrangement): broken N1–H4, C2–C3; formed C3–H4; barrier 4.43 ± 0.03 eV   energy change 0.70 ± 0.03 eV

OC1([C:2](F)([CH3:1])[O:3]C#[N:4])CC1 → C(=[O:3])=[NH:4].OC1([C:2](F)=[CH2:1])CC1 (loss of isocyanic acid): broken C1–H5, C2–O3; formed N4–H5; barrier 1.67 ± 0.03 eV   energy change 0.08 ± 0.03 eV

CC(F)(O[C:1]#[N:2])C1([OH:3])CC1 → CC1(F)O[C:1](=[NH:2])[O:3]C12CC2 (rearrangement): broken O3–H4; formed C1–O3, N2–H4; barrier 2.50 ± 0.03 eV   energy change -0.82 ± 0.03 eV

CC(F)(OC#N)[C:1]1([OH:2])C[CH2:3]1 → CC(F)(OC#N)[C:1](C[CH3:3])=[O:2] (rearrangement): broken C1–C3, O2–H4; formed C3–H4; barrier 3.22 ± 0.03 eV   energy change -0.65 ± 0.03 eV

CC(F)(OC#N)[C:1]1([OH:2])C[CH2:3]1 → CC(F)(OC#N)[C:1]1=[CH:3]C1.[OH2:2] (loss of water): broken C1–O2, C3–H4; formed O2–H4; barrier 3.71 ± 0.03 eV   energy change 1.86 ± 0.03 eV

CC[O:1][C:2](C)(CC(=N)CO)[CH3:3] → CC[OH:1].C[C:2](CC(=N)CO)=[CH2:3] (loss of ethanol): broken O1–C2, C3–H4; formed O1–H4; barrier 2.97 ± 0.03 eV   energy change 0.83 ± 0.03 eV

CC(C)(CC(=N)CO)[O:3][CH2:2][CH3:1] → CC(C)(CC(=N)CO)[OH:3].[CH2:1]=[CH2:2] (loss of ethylene): broken C1–H4, C2–O3; formed O3–H4; barrier 3.16 ± 0.03 eV   energy change 0.72 ± 0.03 eV

C[CH2:1][O:2][C:3](C)(C)CC(=N)CO → C[CH:1]=[O:2].C[CH:3](C)CC(=N)CO (loss of acetaldehyde): broken C1–H4, O2–C3; formed C3–H4; barrier 3.99 ± 0.09 eV   energy change 0.31 ± 0.03 eV

CCOC(C)(C)[CH2:1][C:2](=N)[CH2:3]O → CCOC(C)(C)[CH:1]=[C:2]=N.O[CH3:3] (loss of methanol): broken C1–H4, C2–C3; formed C3–H4; barrier 4.41 ± 0.03 eV   energy change 1.60 ± 0.03 eV

CCO[C:1](CC(=N)CO)([CH3:2])[CH3:3] → CCO[C:1](CC(=N)CO)=[CH2:2].[CH4:3] (loss of methane): broken C1–C3, C2–H4; formed C3–H4; barrier 5.02 ± 0.03 eV   energy change 0.90 ± 0.03 eV